Loss of hydrogen sulfide, calculated reaction energy (gas phase, no zero-point energy; products apart; closed-shell steps only; ±0.6 kcal/mol)

(reaction energy; kcal/mol)
C=C[C@@]1(F)CN[C@H](S)C1=C>>C=CC1(F)CN=CC1=C.S  +10.4
SC1(S)SCCC2(BOC2)S1>>S.S=C1SCCC2(BOC2)S1  +8.8
C[C@@]1(CF)CC[C@@]1(N)S>>CC1(CF)CCC1=N.S  +15.1
OCNCPS>>C1NCPO1.S  +6.1
O[C@H](S)CC[C@@H](O)S>>O=CCCC(O)S.S  +13.4
O[C@@H](S)[C@H]1C=NCO1>>O=CC1C=NCO1.S  +14.0
SCC1C=COCC=N1>>C=C1C=COCC=N1.S  +13.3
CCCC(C)(S)NC>>CC/C=C(\C)NC.S  +17.0
COC(C)(CCS)C(=O)O>>C=CC(C)(OC)C(=O)O.S  +22.2
CCC(=N)N(S)CC>>C/C=N\C(=N)CC.S  +8.2
C[C@@H](S)[C@@H](C)ON>>C=CC(C)ON.S  +23.0
COC(C)(C[SiH3])CCS>>C=CC(C)(C[SiH3])OC.S  +20.1